Partners for C1=CCC1: lowest computed barriers found (electronic energies, gas phase; reactants and products apart; from a machine-learned potential, ±0.5 kcal/mol)

| partner | products | barrier (kcal/mol) | reaction energy (kcal/mol) |
|---|---|---|---|
| methylborane | CBC1CCC1 | -7 | -37 |
| formaldehyde oxide | C1C[C@H]2OOC[C@@H]12 | -2 | -74 |
| dimethylborane | CB(C)C1CCC1 | 0 | -36 |
| formonitrile oxide | C1=NO[C@H]2CC[C@@H]12 | 12 | -52 |
| performic acid | C1C[C@@H]2O[C@H]12.O=CO | 16 | -52 |
| cyclopentadiene | C1=C[C@@H]2C[C@H]1[C@H]1CC[C@H]12 | 18 | -34 |
| phosphaethene | CPC1C=CC1 | 20 | -30 |
| hydrazoic acid | C1C[C@@H]2N=NN[C@H]12 | 20 | -30 |
| 1,3-butadiene | C1=CC[C@@H]2CC[C@@H]2C1 | 21 | -46 |
| furan | C1=C[C@@H]2O[C@H]1[C@@H]1CC[C@@H]12 | 23 | -15 |
| 1-methoxybutadiene | CO[C@H]1C=CC[C@H]2CC[C@H]21 | 23 | -43 |
| 2-methoxybutadiene | COC1=CC[C@H]2CC[C@H]2C1 | 23 | -46 |
| nitric acid | ON1O[C@@H]2CC[C@@H]2O1 | 26 | -16 |
| pyrrole | C1=C[C@@H]2N[C@H]1[C@H]1CC[C@H]12 | 26 | -12 |
| vinyl alcohol | O=CCC1CCC1 | 26 | -37 |
| methylenetrimethylphosphorane | C=P(C)(C)CC1CCC1 | 30 | -28 |
| hydrogen bromide | BrC1CCC1 | 32 | -27 |
| phenol | O=C1C=CC=CC1C1CCC1 | 32 | -11 |
| boron trifluoride | FB(F)[C@H]1CC[C@H]1F | 32 | +11 |
| acetic acid | CC(=O)OC1CCC1 | 33 | -22 |
| formic acid | O=COC1CCC1 | 33 | -22 |
| methyl vinyl ether | COCCC1C=CC1 | 36 | -21 |
| isoprene | C=C(C)[C@H](C)[C@H]1C=CC1 | 36 | -22 |
| hydrogen cyanide | N=CC1C=CC1 | 37 | -10 |
| methanethiol | CSC1CCC1 | 43 | -28 |
| dimethylamine | CN(C)C1CCC1 | 44 | -27 |
| imidazole | C1=NC=NC1C1CCC1 | 45 | -14 |
| hydrogen sulfide | SC1CCC1 | 45 | -26 |
| hydrogen fluoride | FC1CCC1 | 46 | -20 |
| methylamine | CNC1CCC1 | 47 | -25 |